Isomers, calculated energies in kcal/mol (gas phase, electronic energies; best shapes found; machine-learned potential, ±0.7 kcal/mol)

C=C(C)/N=C(\SC)C(C)C  0.0
CSC1(C(C)C)CC(C)=N1  4.7
CC1=[N+](C)C([S-])(C(C)C)C1  21.4